Calculated barriers (electronic energies, gas phase)

Start: C[C@H]1OCCS[C@@H]1O
  CC(C=O)OCCS   barrier 218 ± 2 kJ/mol
  C=CC(O)SCCO   barrier 295 ± 3 kJ/mol
  CC1=CSCCO1.O   barrier 295 ± 2 kJ/mol  (loss of water)
  C/C(=C\O)OCCS   barrier 304 ± 9 kJ/mol
  CC(C=S)OCCO   barrier 320 ± 2 kJ/mol
  C=CO[C@H](C)[C@@H](O)S   barrier 323 ± 9 kJ/mol
  CCOCCSC=O   barrier 386 ± 2 kJ/mol


Start: CS(=O)CCC=O
  CS(=O)C/C=C\O   barrier 147 ± 2 kJ/mol
  [CH2-][S+]1CCC(O)O1   barrier 170 ± 2 kJ/mol
  C[S+](O)[CH-]CC=O   barrier 208 ± 2 kJ/mol  ([1,3] hydrogen shift)
  C[S+]1[CH-]CC(O)O1   barrier 211 ± 2 kJ/mol
  [CH2-][S+](O)CCC=O   barrier 214 ± 2 kJ/mol  ([1,3] hydrogen shift)
  CS(=O)C/C=C/O   barrier 291 ± 2 kJ/mol  ([1,3] hydrogen shift)


Start: N#C[c-]1[nH+]nc(=N)nc1Cl
  N#Cc1n[nH]c(=N)nc1Cl   barrier 221 ± 3 kJ/mol  ([1,2] hydrogen shift)
  N#C/N=C(/Cl)[C-](C#N)[NH+]=N   barrier 225 ± 3 kJ/mol
  N#CC(=N)/C(Cl)=N\C1=NN1   barrier 252 ± 3 kJ/mol  (shift of a group)
  N#CC1N=NC(=N)N=C1Cl   barrier 252 ± 3 kJ/mol  ([1,2] hydrogen shift)


Start: C/N=C(\C#CBr)ON
  C=NC(=C=CBr)ON   barrier 165 ± 2 kJ/mol  ([1,5] hydrogen shift)
  CN=C=C=CBr.N=O   barrier 239 ± 2 kJ/mol


Start: C=CC=C=C(OC)C(O)N=O
  C=CCC#COC.O=CN=O   barrier 218 ± 3 kJ/mol
  C=CC=C=COC.O=CN=O   barrier 419 ± 9 kJ/mol


Start: C[SiH2]OC(C)CO
  C[C@H]1CO[Si@@H](C)O1.[H][H]   barrier 156 ± 2 kJ/mol  (loss of hydrogen)
  C.CC1CO[SiH2]O1   barrier 180 ± 2 kJ/mol  (loss of methane)
  C=CCO.C[SiH2]O   barrier 276 ± 2 kJ/mol
  C/C=C/O.C[SiH2]O   barrier 297 ± 2 kJ/mol
  CC(=O)CO.C[SiH3]   barrier 304 ± 2 kJ/mol
  C=C(C)O[SiH2]C.O   barrier 321 ± 2 kJ/mol  (loss of water)
  C=O.CCO[SiH2]C   barrier 446 ± 2 kJ/mol  (loss of formaldehyde)